[R]CCl with dimethylborane: computed barriers against R (gas phase, electronic energies; reactants and products apart; closed-shell steps only; lowest routes found; ±0.6 kcal/mol)

R = acetyl: CBC.CC(=O)CCl → CB(C)Cl.CC(C)=O

| R | barrier (kcal/mol) | reaction energy (kcal/mol) |
|---|---|---|
| amino | 15 | -33 |
| 4-methylphenyl | 37 | -40 |
| phenyl | 41 | -41 |
| 4-fluorophenyl | 41 | -41 |
| tert-butyl | 47 | -39 |
| ethyl | 48 | -39 |
| acetyl | 49 | -43 |
| methoxymethyl | 52 | -40 |
| H | 52 | -43 |
| propargyl | 54 | -40 |
| chloromethyl | 56 | -41 |
| trifluoromethyl | 57 | -46 |